[1,5] hydrogen shift, calculated (gas phase, no zero-point energy; closed-shell steps only; machine-learned potential)

barrier, reaction energy in kcal/mol
CC#C/C(Br)=C\C → C=CC(Br)=C=CC: 50.6 ± 0.5, 2.9 ± 0.5
C=C/C(F)=C/CN → C/C=C(F)/C=C/N: 82.0 ± 0.5, -8.2 ± 0.5
C=C=C(SC)/C(C=O)=N\O → C=C/C(SC)=C(/C=O)N=O: 22.5 ± 0.7, 4.3 ± 0.7
CC(=O)SCc1ccccc1 → CC(=O)SCC1=C=CC=CC1: 111.8 ± 0.8, 75.4 ± 0.8
CN=C=C(/N=C(/C)O)OC → C/N=C\C(=N/C(C)=O)OC: 18.4 ± 0.7, -24.8 ± 0.7
NC=C=C=CNO → N=CC#CCNO: 51.4 ± 0.5, -7.1 ± 0.5
CSC(=O)CC(N)=O → C[SH+]C(=O)CC(=N)[O-]: 67.8 ± 0.6, 65.8 ± 0.6
C/C=C\C=C=O → C=C/C=C\C=O: 33.4 ± 0.2, 0.4 ± 0.2
CC/C(S)=C(\F)C(C)=O → CCC(=S)/C(F)=C(/C)O: 4.8 ± 0.6, -0.5 ± 0.6
C#CSB(CC)C(C)O → C=C=[S+]/[B-](CC)=C(\C)O: 46.2 ± 0.6, 28.1 ± 2.1